Partners for COCC(C)=C=O: lowest computed barriers found (gas phase, no zero-point energy; relative to separate molecules; from a machine-learned potential, ±0.6 kcal/mol)

- methylborane → CBO/C=C(/C)COC (barrier 5.8 kcal/mol, reaction energy -59.2 kcal/mol)
- hydrogen chloride → COCC(C)C(=O)Cl (barrier 14.4 kcal/mol, reaction energy -29.1 kcal/mol)
- ammonia → COC/C(C)=C(\N)O (barrier 24.3 kcal/mol, reaction energy -15.0 kcal/mol)
- silane → COCC(C)([SiH3])C=O (barrier 27.7 kcal/mol, reaction energy -29.9 kcal/mol)
- furan → COC[C@@]1(C)C(=O)[C@H]2C=C[C@@H]1O2 (barrier 32.3 kcal/mol, reaction energy -16.8 kcal/mol)
- phosphine → COC/C(C)=C(\O)P (barrier 36.4 kcal/mol, reaction energy -16.6 kcal/mol)